Calculated barriers (gas phase, electronic energies; relative to separate molecules; closed-shell steps only; from a machine-learned potential)

From CC(=O)/C=C(/[O-])CCN

| product | barrier (kcal/mol) | kind |
|---|---|---|
| C=C(O)/C=C(/[O-])CCN | 57 ± 1 | [1,3] hydrogen shift |
| C/C(O)=C/C([O-])=C\CN | 62 ± 1 |  |
| CC(=O)C/C([O-])=C/CN | 69 ± 1 | [1,3] hydrogen shift |
| C=C([O-])CC(=O)CCN | 69 ± 1 | [1,3] hydrogen shift |

From C=NC1=C(N)CCC1(C)Br

| product | barrier (kcal/mol) | kind |
|---|---|---|
| C=[NH+][C-]1C(=N)CCC1(C)Br | 29 ± 1 | [1,4] hydrogen shift |
| C/N=C1\C(=N)CCC1(C)Br | 49 ± 1 | [1,5] hydrogen shift |
| C[C@@]1(Br)CC[C@]2(N)CN=C21 | 58 ± 1 | ring closure (ring of 4) |
| C=C(Br)CCC(N)=C=NC | 72 ± 1 |  |

From CSN1C=C1.O=C1SC12CC2

| product | barrier (kcal/mol) | kind |
|---|---|---|
| CS[N+]12[CH-]C1SC1(CC1)C2=O | 5 ± 1 |  |
| O=C(CSN1C=C1)C1(S)CC1 | 34 ± 1 |  |

From C[C@]12C[C@]1(Cl)C2

| product | barrier (kcal/mol) | kind |
|---|---|---|
| C=C(C)C(=C)Cl | 42 ± 1 |  |
| C=C1CC1(C)Cl | 60 ± 2 |  |

From O=C1S[C@@H]2CCN1[C@@H]2F

| product | barrier (kcal/mol) | kind |
|---|---|---|
| O=C=NCC/C(S)=C/F | 68 ± 1 |  |
| O=C(F)SC1C=NCC1 | 69 ± 1 |  |
| O=C(S)N1CC=CC1F | 76 ± 1 |  |
| O=CS[C@@H]1CC=N[C@@H]1F | 79 ± 1 |  |
| OC(=S)N1CC=CC1F | 83 ± 1 |  |
| O[C@]12S[C@@H]3C[C@H]1N2[C@@H]3F | 88 ± 1 |  |

From C/C=N\C1CS1.NC1=NCCC1

| product | barrier (kcal/mol) | kind |
|---|---|---|
| C/C=N\C(C)S.NC1=NC=CC1 | 57 ± 1 |  |

From CC[C@@H](O)O[C@H](C)CN

| product | barrier (kcal/mol) | kind |
|---|---|---|
| CC(O)CN.CCC=O | 47 ± 1 |  |
| C=CCN.CCC(O)O | 69 ± 1 |  |
| C/C=C/OC(C)CN.O | 71 ± 1 | loss of water |
| CC.CC(CN)OC=O | 92 ± 1 | loss of ethane |
| C=N.CCOC(O)CC | 113 ± 1 |  |

From NN(CC=O)CC(O)S

| product | barrier (kcal/mol) | kind |
|---|---|---|
| NN(CC=O)CC=S.O | 43 ± 1 | loss of water |
| NN(CC=O)CC=O.S | 50 ± 1 | loss of hydrogen sulfide |
| O[C@@H](S)CN1C[C@H](O)N1 | 55 ± 1 |  |
| C=NCC(O)S.NC=O | 58 ± 1 |  |
| CN(N)CC(S)OC=O | 76 ± 1 |  |